Loss of methylamine, calculated (electronic energies, gas phase; closed-shell steps only; from a machine-learned potential, ±0.6 kcal/mol)

(barrier; kcal/mol)
CNC1CCB1S>>CN.SB1C=CC1  58
CNC(=O)CC(C)N>>CC1CC(=O)N1.CN  67
CCCCC(C)NC>>C=CCCCC.CN  73
CNC(C)(C=N)C(O)(O)CBr>>C=C(C=N)C(O)(O)CBr.CN  75
CN[C@@H](C)OC(=C=O)[C@@H](C)N>>C=COC(=C=O)C(C)N.CN  76
CCC(O)(CN)CF>>CCC(=O)CF.CN  95